Easiest reactions found, calculated (gas phase, electronic energies; products apart; closed-shell steps only; machine-learned potential)

O[C@@]1(CCl)C[C@H]1S
→ CC(O)(C=S)CCl: reaction energy -44 ± 2 kJ/mol; activation energy 240 ± 2 kJ/mol
→ C=C(O)CC=S.Cl: reaction energy 29 ± 2 kJ/mol; activation energy 268 ± 2 kJ/mol  (loss of hydrogen chloride)
→ CC(S)C(=O)CCl: reaction energy -81 ± 2 kJ/mol; activation energy 269 ± 9 kJ/mol
→ O.SC1C=C1CCl: reaction energy 158 ± 2 kJ/mol; activation energy 321 ± 2 kJ/mol  (loss of water)
→ O.SC1C/C1=C/Cl: reaction energy 105 ± 2 kJ/mol; activation energy 328 ± 2 kJ/mol  (loss of water)
→ OC1(CCl)C=C1.S: reaction energy 176 ± 2 kJ/mol; activation energy 358 ± 2 kJ/mol  (loss of hydrogen sulfide)

* * *

CC[C@@](O)(NN)[C@@](C)(N)O
→ CCC(O)(NN)C(C)=N.O: reaction energy 42 ± 3 kJ/mol; activation energy 207 ± 3 kJ/mol  (loss of water)
→ CC/C(=N/N)C(C)(N)O.O: reaction energy 36 ± 3 kJ/mol; activation energy 242 ± 3 kJ/mol  (loss of water)

* * *

C#C[C@@H]1CC2=C[C@H]1CO2
→ C#C[C@@H]1C[C@]12C=CCO2: reaction energy -230 ± 8 kJ/mol; activation energy 85 ± 9 kJ/mol  ([1,3] shift of a group)
→ C#C[C@H]1[C@@H]2COC(=C)[C@H]12: reaction energy -257 ± 8 kJ/mol; activation energy 90 ± 9 kJ/mol  ([1,3] shift of a group)
→ C#C[C@@H]1CC2=[O+][CH-][C@@H]1C2: reaction energy -12 ± 8 kJ/mol; activation energy 168 ± 9 kJ/mol  (hydrogen shift)

* * *

CCNNC(CC)C(=O)OC
→ CC/C=N/NCC.CO.[C-]#[O+]: reaction energy 135 ± 3 kJ/mol; activation energy 302 ± 3 kJ/mol

* * *

CC[SiH](C)C(=O)CP
→ C=P.CC[SiH](C)C=O: reaction energy 142 ± 2 kJ/mol; activation energy 222 ± 2 kJ/mol
→ CC[SiH](C)CP.[C-]#[O+]: reaction energy -11 ± 2 kJ/mol; activation energy 228 ± 2 kJ/mol  (loss of carbon monoxide)
→ C=C(OP)[SiH](C)CC: reaction energy 19 ± 2 kJ/mol; activation energy 239 ± 3 kJ/mol  ([1,3] shift of a group)
→ CC[SiH](C)/C(O)=C/P: reaction energy 15 ± 2 kJ/mol; activation energy 263 ± 2 kJ/mol  ([1,3] hydrogen shift)
→ CC/[Si](C)=C(/O)CP: reaction energy 136 ± 2 kJ/mol; activation energy 267 ± 2 kJ/mol  ([1,3] hydrogen shift)
→ CC[SiH](C)C(=O)PC: reaction energy -5 ± 2 kJ/mol; activation energy 278 ± 3 kJ/mol
→ CC/[SiH]=[O+]/[C-](C)CP: reaction energy 146 ± 2 kJ/mol; activation energy 297 ± 2 kJ/mol
→ CC[Si@@H](C)[C@@H]1CPO1: reaction energy 8 ± 2 kJ/mol; activation energy 305 ± 2 kJ/mol

* * *

C=N/C(=C/O)N=C=NN
→ C=N/C(C=O)=N/C=N/N: reaction energy -37 ± 3 kJ/mol; activation energy 130 ± 3 kJ/mol  ([1,5] hydrogen shift)
→ C=N/C(C=O)=N/C=N\N: reaction energy -48 ± 3 kJ/mol; activation energy 153 ± 3 kJ/mol  ([1,5] hydrogen shift)
→ N#CN(N)CN=C=CO: reaction energy 48 ± 3 kJ/mol; activation energy 175 ± 3 kJ/mol  ([3,3] sigmatropic shift)

* * *

OC1CO/C(=N\Cl)CN1
→ NC/C(=N/Cl)OCC=O: reaction energy 50 ± 3 kJ/mol; activation energy 167 ± 3 kJ/mol
→ Cl/N=C1/CN=CCO1.O: reaction energy 52 ± 3 kJ/mol; activation energy 237 ± 3 kJ/mol  (loss of water)
→ CO/C(C/N=C\O)=N\Cl: reaction energy 29 ± 3 kJ/mol; activation energy 408 ± 3 kJ/mol

* * *

C[C@@H]1CCC2=C1N[C@@H]2F
→ CC1CC/C(=C\F)C1=N: reaction energy -134 ± 3 kJ/mol; activation energy 96 ± 3 kJ/mol  (ring opening)
→ C[C@@H]1CC[C@]23[C@H]1N2[C@@H]3F: reaction energy 16 ± 3 kJ/mol; activation energy 334 ± 9 kJ/mol
→ C.FC1NC2=CCC=C21: reaction energy 78 ± 3 kJ/mol; activation energy 336 ± 3 kJ/mol  (loss of methane)